Easiest reactions found, calculated (gas phase, electronic energies; reactants and products apart; closed-shell steps only)

C=CN(C)C.NCC=O

| product | barrier (eV) | reaction energy (eV) | kind |
|---|---|---|---|
| CC(NCC=O)N(C)C | 1.87 ± 0.03 | -0.66 ± 0.03 | addition |
| CN(C)CCO/C=C\N | 1.97 ± 0.03 | -0.16 ± 0.03 | addition |
| CC(C(=O)CN)N(C)C | 2.51 ± 0.03 | -1.07 ± 0.03 | addition |
| CN(C)CCNCC=O | 3.11 ± 0.03 | -0.56 ± 0.03 | addition |
| C=C(C(O)CN)N(C)C | 3.25 ± 0.03 | -0.64 ± 0.03 | addition |
| C=CN(C)CC(O)CN | 3.33 ± 0.03 | -0.72 ± 0.03 | addition |
| CN(C)CCC(=O)CN | 3.83 ± 0.03 | -1.11 ± 0.03 | addition |

---

CSC(=O)CCC(=O)O

| product | barrier (eV) | reaction energy (eV) | kind |
|---|---|---|---|
| CSC1(O)CCC(=O)O1 | 2.05 ± 0.03 | +0.41 ± 0.03 |  |
| CS.O=C1CCC(=O)O1 | 2.20 ± 0.03 | +0.60 ± 0.03 | loss of methanethiol |
| CSC1(O)CC=C(O)O1 | 2.40 ± 0.03 | +1.53 ± 0.03 |  |
| COC(=S)CCC(=O)O | 2.82 ± 0.03 | +0.64 ± 0.03 | [1,3] shift of a group |
| CSC(=O)CC=C(O)O | 3.24 ± 0.03 | +0.94 ± 0.03 | [1,3] hydrogen shift |
| CCC(=O)SC.O=C=O | 3.36 ± 0.03 | -0.19 ± 0.03 | loss of carbon dioxide |
| CSC(=O)CC=C=O.O | 3.46 ± 0.03 | +1.71 ± 0.03 | loss of water |
| C=S.O=CCCC(=O)O | 5.27 ± 0.03 | +1.73 ± 0.03 |  |

---

C=CC(C)=O.Nc1ccccc1

| product | barrier (eV) | reaction energy (eV) | kind |
|---|---|---|---|
| CC(=O)[C@@H]1C[C@@H]2C=C[C@H]1C(N)=C2 | 1.37 ± 0.04 | +0.07 ± 0.04 | [4+2] cycloaddition |
| CC(=O)[C@@H]1C[C@]2(N)C=C[C@H]1C=C2 | 1.43 ± 0.04 | +0.26 ± 0.04 | [4+2] cycloaddition |
| CC(=O)CCC1C=CC=CC1=N | 1.55 ± 0.04 | +0.14 ± 0.04 | addition |
| CC(=O)CCNc1ccccc1 | 1.56 ± 0.04 | -0.79 ± 0.04 | addition |
| C=C[C@@](C)(O)[C@@H]1C=CC=CC1=N | 1.61 ± 0.04 | +0.80 ± 0.04 | addition |
| CC(=O)[C@@H](C)[C@@H]1C=CC=CC1=N | 1.83 ± 0.04 | +0.10 ± 0.04 | addition |
| C=CC(=O)CC1C=CCC(N)=C1 | 3.08 ± 0.04 | +0.48 ± 0.04 | addition |

---

NC/C=C/c1ccc(Cl)cc1

| product | barrier (eV) | reaction energy (eV) | kind |
|---|---|---|---|
| NC[C@@H]1C=C2C=CC(Cl)=C[C@H]21 | 2.60 ± 0.03 | +1.89 ± 0.03 | ring closure (ring of 4) |
| C=Cc1ccc(Cl)cc1.C=N | 3.17 ± 0.09 | +1.01 ± 0.03 |  |

---

C=CCC(F)OC#N

| product | barrier (eV) | reaction energy (eV) | kind |
|---|---|---|---|
| C=CCC#N.O=CF | 2.29 ± 0.02 | -0.51 ± 0.02 |  |
| O=C=NC[C@@H]1C[C@H]1F | 2.37 ± 0.02 | -0.51 ± 0.02 |  |
| C=CCC(F)N=C=O | 2.56 ± 0.03 | -1.08 ± 0.02 | [1,3] shift of a group |
| C=C/C=C/OC#N.F | 2.93 ± 0.02 | +0.65 ± 0.02 | loss of hydrogen fluoride |
| C=C1CC(F)OC1=N | 3.51 ± 0.02 | -1.08 ± 0.02 |  |

---

C=P.CC(=O)F

| product | barrier (eV) | reaction energy (eV) | kind |
|---|---|---|---|
| C=C(F)OPC | 1.30 ± 0.02 | -0.38 ± 0.02 | addition |
| CC(=O)CPF | 1.47 ± 0.02 | -1.49 ± 0.02 |  |
| CC1(F)CPO1 | 1.68 ± 0.02 | -0.80 ± 0.02 | [2+2] cycloaddition |
| C=C(F)OCP | 1.83 ± 0.02 | +0.55 ± 0.02 | addition |
| CC(=O)PCF | 2.03 ± 0.02 | -0.27 ± 0.02 |  |
| C=POC(C)F | 2.03 ± 0.02 | -0.72 ± 0.02 | addition |
| C=PF.CC=O | 2.05 ± 0.02 | -0.39 ± 0.02 |  |
| CC1(F)OCP1 | 2.38 ± 0.02 | +0.13 ± 0.02 | [2+2] cycloaddition |